Calculated relative energies of isomers, kcal/mol (electronic energies, gas phase; best shapes found; from a machine-learned potential)

isomer,energy
O=C1CC/C(=N/S)CO1,0.0
O=C1CC/C(=[NH+]\[S-])CO1,4.4 ± 0.6
O=C1CC/C(=[NH+]/[S-])CO1,4.8 ± 0.6
O=C1CCC2(CO1)NS2,8.4 ± 0.6
O=CCCC1(C=O)NS1,23.2 ± 0.6
OC1=CCC2(CO1)NS2,24.4 ± 0.6

---

isomer,energy
C=C=C/C(C)=N/S,0.0
CC#C/C(C)=N/S,1.1 ± 0.5
C=C=C/C(C)=[NH+]\[S-],3.7 ± 0.5
C=C(C#CC)NS,8.5 ± 0.5
C=C=C=C(C)NS,17.1 ± 0.5

---

isomer,energy
C=C(CC)C(C)=O,0.0
C=C(O)C(=C)CC,11.4 ± 0.3
C=C1CCC1(C)O,19.0 ± 0.3
CCC1(C)CC1=O,25.5 ± 0.3
CCC1=C(C)OC1,27.2 ± 0.3

---

isomer,energy
CC/C(N)=C\C1C[BH2-][NH+]1O,0.0
BCC(CC(=N)CC)NO,9.3 ± 0.7
BCC(/C=C(/N)CC)NO,16.4 ± 0.7
C/C=C(\[NH3+])[C@@H]1[BH2-]C[C@H]1NO,49.1 ± 0.7